Computed reactions, easiest found (electronic energies, gas phase; reactants and products apart; ±0.8 kcal/mol)

{"reactant": "CC(CO)NO.O=C1C=C1Br", "reactions_kcal_mol": [{"product": "C/C(CO)=N/O.OC1=CC1Br", "barrier": 35.7, "reaction_energy": -1.8}, {"product": "C[C@H](CO)NO[C@@]1(O)C=C1Br", "barrier": 37.1, "reaction_energy": -7.6, "type": "addition"}, {"product": "C[C@H](CO)NO[C@]1(O)C=C1Br", "barrier": 37.2, "reaction_energy": -6.3, "type": "addition"}, {"product": "C[C@H](CO[C@H]1C(=O)[C@@H]1Br)NO", "barrier": 44.7, "reaction_energy": -10.4, "type": "addition"}]}